Ring closure (ring of 5), calculated barrier (gas phase, no zero-point energy; closed-shell steps only; machine-learned potential)

barrier in kcal/mol
- CC(NO)PC=C=O → CC1PC=C([O-])[NH+]1O: 5 ± 1
- C=NC1=CCCCC1=S → C1=C2[N-]C[S+]=C2CCC1: 21 ± 2
- N=C/N=C1C=C/1Br → BrC12C=C1N=CN2: 29 ± 1
- O=C/C=C/C=C\[N+](=O)[O-] → O=[N+]1C=CC(/C=C/[O-])O1: 48 ± 2
- C=C1SBC2=C1C(=O)CC2 → [BH-]1=C2CCC3=C2C(=[S+]1)CO3: 60 ± 1